Lowest calculated barriers found (electronic energies, gas phase; products apart; closed-shell steps only; from a machine-learned potential)

CC[C@@](C)(N)[C@H](F)OC=N

| product | reaction energy (kcal/mol) | barrier (kcal/mol) |
|---|---|---|
| CC[C@@](C)(N)[C@@H](O)F.[C-]#[NH+] | 23 ± 1 | 68 ± 1 |
| CCC(C)([NH3+])[C-](F)OC=N | 66 ± 1 | 69 ± 1 |
| C=N.CCC(C)(N)C(=O)F | 9 ± 1 | 76 ± 1 |
| C=C(CC)C(F)OC=N.N | 19 ± 1 | 77 ± 1 |
| C/C=C(/C)C(F)OC=N.N | 19 ± 1 | 81 ± 1 |
| C=C.C[C-]([NH3+])C(F)OC=N | 85 ± 1 | 88 ± 1 |

---

C/C(=C/N)C(=S)OCO

| product | reaction energy (kcal/mol) | barrier (kcal/mol) |
|---|---|---|
| C/C(=C/N)C(=O)S.C=O | 13 ± 1 | 23 ± 1 |
| CC(=C=S)C=N.OCO | 37 ± 1 | 46 ± 1 |
| CC(C=N)C(=S)OCO | 11 ± 1 | 69 ± 1 |

---

CC(=N)[C@@]1([C@H](C)O)SN[C@H]1C

| product | reaction energy (kcal/mol) | barrier (kcal/mol) |
|---|---|---|
| C/C([NH-])=C(\[C@H](C)O)[C@H](C)[NH+]=S | 30 ± 2 | 46 ± 2 |

---

C=CC(O)CNN

| product | reaction energy (kcal/mol) | barrier (kcal/mol) |
|---|---|---|
| CCC(O)CN=N | -7 ± 1 | 48 ± 1 |
| C=CC(O)C=N.N | -13 ± 1 | 73 ± 1 |
| C=C=CCNN.O | 25 ± 1 | 83 ± 1 |

---

CC(C)(OCO)[Si](C)(O)S

| product | reaction energy (kcal/mol) | barrier (kcal/mol) |
|---|---|---|
| C.CC1(C)OCO[Si]1(O)S | -18 ± 1 | 46 ± 1 |
| C=O.CC(C)(O)[Si](C)(O)S | 16 ± 1 | 47 ± 1 |
| C=C(C)[Si](C)(O)S.OCO | 14 ± 1 | 56 ± 1 |
| C.CC(C)(OCO)[Si](=O)S | 39 ± 1 | 69 ± 1 |
| CC(C)[O+](CO)[Si](C)([O-])S | 7 ± 1 | 73 ± 1 |
| C=[Si](O)S.CC(C)OCO | 56 ± 1 | 90 ± 1 |

---

C[C@@H](N)[C@]1(CO)C=N1

| product | reaction energy (kcal/mol) | barrier (kcal/mol) |
|---|---|---|
| [CH]/N=C(\CO)C(C)N | 12 ± 1 | 56 ± 1 |
| C=O.CC(N)C1=NC1 | 18 ± 1 | 56 ± 1 |
| C[C@H]1N[C@@H]2N[C@@]21CO | 3 ± 1 | 57 ± 1 |
| C[C@@H](N)[C@]12CO[C@H]1N2 | 5 ± 1 | 58 ± 1 |
| C=O.CC(N)C1=CN1 | 52 ± 1 | 59 ± 1 |
| CC=N.OCC1=NC1 | 20 ± 1 | 63 ± 1 |
| CC=N.OCC1=CN1 | 54 ± 1 | 65 ± 1 |
| C=CN.OCC1=CN1 | 57 ± 1 | 76 ± 1 |

---

CO/C(CN)=N/CO

| product | reaction energy (kcal/mol) | barrier (kcal/mol) |
|---|---|---|
| C=O.COC(=N)CN | 14 ± 1 | 47 ± 1 |
| C=N/C(=C/N)OC.O | 19 ± 1 | 60 ± 1 |
| C=C(/N=C/O)OC.N | 12 ± 1 | 71 ± 1 |
| CO.NC=C=NCO | 41 ± 1 | 82 ± 1 |
| CO.OC/N=C1\CN1 | 48 ± 1 | 89 ± 1 |

---

C/C=C(/C(C)=O)C(N)CN

| product | reaction energy (kcal/mol) | barrier (kcal/mol) |
|---|---|---|
| C/C=C(\CN)C(C)=O.C=N | 24 ± 1 | 96 ± 1 |
| C/C=C(\C=N)C(C)=O.CN | 20 ± 1 | 102 ± 1 |